Loss of fluoromethane, calculated (gas phase, no zero-point energy; products apart, ions in contact; closed-shell steps only; from a machine-learned potential, ±0.6 kcal/mol)

(barrier, reaction energy; kcal/mol)
CC(/C=C(/N)O)CF → C/C=C/C(N)=O.CF: 62.3, 3.1
NCC(CN)C(N)CF → CF.N=CC(CN)CN: 84.7, 20.3
OC(=[OH+])CF → CF.O=C=[OH+]: 99.5, 45.4
COC(C)/N=C(/C)F → CF.[C-]#[N+]C(C)OC: 106.7, 37.3